Isomers by computed energy, kcal/mol (gas phase, electronic energies; best shapes found; ±0.6 kcal/mol)

isomer,energy
C=CC(C)/C(O)=C(\S)Cl,0
C[C@H](C(O)=C=S)[C@@H](C)Cl,4
C[C@@H]1[C@H](C)[C@]1(O)C(=S)Cl,6